Reactions found by calculation (electronic energies, gas phase; relative to separate molecules; products apart, ions in contact; from a machine-learned potential)

reactant: C/N=C/[CH2:1]N=[O:2].NC1CN=CN1
product: C/N=C/[CH:1]=N/[OH:2].NC1CN=CN1
bonds: broken C1–H3; formed O2–H3
barrier: 61 ± 4 kJ/mol
reaction energy: -83 ± 4 kJ/mol

reactant: C/N=C/C[N:1]=O.NC1CN=C[NH:2]1
product: C/N=C/C[NH+:1]=O.NC1CN=C[N-:2]1
bonds: broken N2–H3; formed N1–H3
barrier: 132 ± 9 kJ/mol
reaction energy: +111 ± 9 kJ/mol

reactant: C/[N:1]=[CH:2]/CN=O.NC1C[N:3]=C[NH:4]1
product: C[NH:1][C@@H:2](CN=O)[N:3]1C=[N:4][C@@H](N)C1
bonds: broken N4–H5; formed N1–H5, C2–N3
barrier: 157 ± 4 kJ/mol
reaction energy: -60 ± 4 kJ/mol